Calculated relative energies of isomers, eV (gas phase, no zero-point energy; best shapes found; machine-learned potential, ±0.02 eV)

| isomer | energy |
|---|---|
| CC(=S)C#CC(C)N | 0.00 |
| CC1=C(/C=C(/C)N)S1 | 0.03 |
| CC(S)=C=C1CC1N | 0.94 |

---

| isomer | energy |
|---|---|
| C#CC1CSCS1 | 0.00 |
| C=C=CCSC=S | 0.30 |
| C#CC(=C)SCS | 0.67 |

---

| isomer | energy |
|---|---|
| FC(F)C1CSCS1 | 0.00 |
| F[C@@H]1CSCS[C@@H]1F | 0.26 |
| FC(F)/C=C/SCS | 0.88 |
| C=C(SCS)C(F)F | 0.97 |
| FC(F)=CCSCS | 1.09 |

---

| isomer | energy |
|---|---|
| Nc1ccc(C2CSCS2)cc1 | 0.00 |
| N=C1C=CC(C2CSCS2)=CC1 | 1.15 |
| [CH2-][S+]1SCC1c1ccc(N)cc1 | 1.85 |